Calculated relative energies of isomers, kcal/mol (electronic energies, gas phase; best shapes found; ±0.6 kcal/mol)

isomer,energy
CN/C=C(/C)C(=O)CS,0.0
CN/C=C(/C)C1(O)CS1,18.4
CN/C=C(C)\C(O)=C/S,18.5
C/[NH+]=C/C(C)=C(/O)C[S-],21.5

---

isomer,energy
CC(/C=C/C#N)=[O+]/C(C)(C)C,0.0
CC(/C=C/C#N)=[O+]/CC(C)C,4.8
C=C(/C=C/C#N)[OH+]C(C)(C)C,20.1